Isomers by computed energy, kJ/mol (electronic energies, gas phase; best shapes found)

CCC1N(C(C)=O)CC1(C)C  0
C/C=C/C(C)(C)C/N=C(\C)O  32 ± 3
CC[C@@H]1N2C[C@@]1(C)C[C@@]2(C)O  96 ± 3
C=C(O)N1CC(C)(C)C1CC  100 ± 3
C=C([O-])[NH+]1CC(C)(C)C1CC  157 ± 3

CC[C@@]12CN(O)[C][C@H](Br)[C@@H]1N2  0
CC/C(CN(O)C#CBr)=N\C  65 ± 3
CCC1(CN(O)C#CBr)CN1  110 ± 3

F/C=C1\SCCC1(C=S)CF  0
F/C=C1/SCCC1(C=S)CF  7 ± 3
FCC(=S)C/C=C(/C=S)CF  56 ± 3
C=C[C@@]1(CF)/C(=C/F)S[C@@H]1S  79 ± 3
C=CC(C=S)(CF)C(=S)CF  103 ± 3
C=CC(C=S)(CF)/C(S)=C\F  105 ± 3
FCC(=S)[C@]1(CF)[C@@H]2CS[C@@H]21  106 ± 3

CCCC#CC(=O)F  0
OC1=C=C(F)CCC1  85 ± 2
CCCC(=O)C#CF  131 ± 2
CC/C=C(/O)C#CF  168 ± 2

COC1(O)C=CC(=N)CO1  0
COC(=O)C=C=C(N)CO  48 ± 3
COC1(O)C=C=C(N)CO1  173 ± 3

B/C(Br)=C1/OCC=CN1CC  0
B/C(Br)=C([O-])\[N+](=C/C=C)CC  35 ± 3
CCN1CC2BC(Br)=C1OC2  123 ± 3

C[Si](F)(S)C(=O)CS  0
C[Si@@](F)(S)[C@]1(O)CS1  12 ± 2
C[Si@@](F)(S)[C@@]1(O)CS1  20 ± 2
C[Si](F)(S)/C(O)=C\S  21 ± 2

O[SiH2]/N=C/S  0
ON([SiH3])C=S  270 ± 2
ON1[SiH2]C1S  424 ± 2

C=NC(C)C(N)=O  0
CC1=NCOC1N  33 ± 2
C=NC(C)C(=N)O  54 ± 2
C=N/C(C)=C(\N)O  77 ± 2

CC1(N)NC/C1=N/O  0
C[C@@]1(N)NC[C@@H]1N=O  56 ± 2
C=[NH+]C(C)(N)/C=N\[O-]  123 ± 3